Isomers by computed energy, kJ/mol (gas phase, electronic energies; best shapes found; from a machine-learned potential, ±2 kJ/mol)

O=C/C(Cl)=C\C=N\O  0
O=[NH+]/C=C\C(Cl)=C/[O-]  32
O=N/C=C\C(Cl)=C\O  84
O=N[C@@H]1C=C(Cl)[C@@H]1O  139
O=N[C@@]1(Cl)C=C[C@H]1O  143